Lowest calculated barriers found (gas phase, electronic energies; products apart; closed-shell steps only)

reactant: C/N=C1\CC1(C)NC
product: C=C(NC)/C(C)=N/C
barrier: 12.9 ± 0.6 kcal/mol
reaction energy: -29.0 ± 0.6 kcal/mol

* * *

reactant: C=C1C=C(C)CC(=S)O1
product: C=C=CC(=C)C.O=C=S
barrier: 48.6 ± 0.6 kcal/mol
reaction energy: 13.6 ± 0.6 kcal/mol

reactant: C=C1C=C(C)CC(=S)O1
product: C=C(O)/C=C(/C)C=C=S
barrier: 71.9 ± 0.6 kcal/mol
reaction energy: 20.5 ± 0.6 kcal/mol

reactant: C=C1C=C(C)CC(=S)O1
product: CC12C=C(C1)OC(=S)C2
barrier: 86.1 ± 0.7 kcal/mol
reaction energy: 67.4 ± 0.6 kcal/mol

reactant: C=C1C=C(C)CC(=S)O1
product: C=C1C=C(C)OC(=S)C1
barrier: 86.5 ± 0.7 kcal/mol
reaction energy: -0.9 ± 0.6 kcal/mol

* * *

reactant: CC[Si@@H](O)[C@@H](C)[C@H](C)F
product: C/C=C/C.CC[SiH](O)F
barrier: 29.8 ± 0.6 kcal/mol
reaction energy: -23.2 ± 0.6 kcal/mol

reactant: CC[Si@@H](O)[C@@H](C)[C@H](C)F
product: CC.C[C@H](F)[C@H](C)[SiH]=O
barrier: 67.6 ± 0.6 kcal/mol
reaction energy: 43.9 ± 0.6 kcal/mol

reactant: CC[Si@@H](O)[C@@H](C)[C@H](C)F
product: C=C.C[C@H](F)[C@H](C)[SiH2]O
barrier: 83.9 ± 0.6 kcal/mol
reaction energy: 34.7 ± 0.6 kcal/mol

reactant: CC[Si@@H](O)[C@@H](C)[C@H](C)F
product: CC[Si@](C)(O)C[C@H](C)F
barrier: 105.5 ± 2.1 kcal/mol
reaction energy: -11.7 ± 0.6 kcal/mol

* * *

reactant: CS[C@@]1([C@H](C)O)N[C@H](N)O1
product: CSC(=O)C(C)O.N=CN
barrier: 17.5 ± 0.7 kcal/mol
reaction energy: -11.2 ± 0.7 kcal/mol

* * *

reactant: O[C@@H]1CO[C@@]1(F)CCS
product: F.OC1CO/C1=C\CS
barrier: 45.5 ± 0.6 kcal/mol
reaction energy: 22.3 ± 0.6 kcal/mol

reactant: O[C@@H]1CO[C@@]1(F)CCS
product: C=CO.O=C(F)CCS
barrier: 61.2 ± 0.6 kcal/mol
reaction energy: -5.0 ± 0.6 kcal/mol

reactant: O[C@@H]1CO[C@@]1(F)CCS
product: OCC(O)/C(F)=C/CS
barrier: 72.4 ± 0.7 kcal/mol
reaction energy: 1.8 ± 0.6 kcal/mol

reactant: O[C@@H]1CO[C@@]1(F)CCS
product: C=O.O/C=C(\F)CCS
barrier: 73.3 ± 0.7 kcal/mol
reaction energy: 20.9 ± 0.6 kcal/mol

reactant: O[C@@H]1CO[C@@]1(F)CCS
product: C=C[C@]1(F)OC[C@H]1O.S
barrier: 74.4 ± 0.6 kcal/mol
reaction energy: 22.5 ± 0.6 kcal/mol

reactant: O[C@@H]1CO[C@@]1(F)CCS
product: COC(F)(C=O)CCS
barrier: 87.2 ± 0.6 kcal/mol
reaction energy: -2.2 ± 0.6 kcal/mol

* * *

reactant: [BH3-]N(CO)[N+]#N
product: BNCO.N#N
barrier: 18.5 ± 0.4 kcal/mol
reaction energy: -94.4 ± 0.4 kcal/mol

reactant: [BH3-]N(CO)[N+]#N
product: BN(CO)N=N
barrier: 26.2 ± 0.4 kcal/mol
reaction energy: -32.0 ± 0.4 kcal/mol

reactant: [BH3-]N(CO)[N+]#N
product: C=O.[BH3-]N=[N+]=N
barrier: 43.4 ± 0.4 kcal/mol
reaction energy: 32.3 ± 0.4 kcal/mol

reactant: [BH3-]N(CO)[N+]#N
product: BN(CO)[NH+]=[N-]
barrier: 44.5 ± 0.4 kcal/mol
reaction energy: -8.6 ± 0.4 kcal/mol

* * *

reactant: C[C@@H]1N[C@]1(S)C=O
product: C/C=[NH+]/C(S)=C\[O-]
barrier: 31.5 ± 0.5 kcal/mol
reaction energy: 2.8 ± 0.5 kcal/mol

reactant: C[C@@H]1N[C@]1(S)C=O
product: C/C=[NH+]/C(S)=C/[O-]
barrier: 31.5 ± 0.5 kcal/mol
reaction energy: 5.5 ± 0.5 kcal/mol

reactant: C[C@@H]1N[C@]1(S)C=O
product: CC(N)C(=S)C=O
barrier: 31.7 ± 0.5 kcal/mol
reaction energy: -11.5 ± 0.5 kcal/mol

reactant: C[C@@H]1N[C@]1(S)C=O
product: C=CN/C(S)=C\O
barrier: 35.6 ± 0.5 kcal/mol
reaction energy: 0.0 ± 0.5 kcal/mol

reactant: C[C@@H]1N[C@]1(S)C=O
product: C[C@@H]1N[C@@]12S[C@@H]2O
barrier: 38.0 ± 0.5 kcal/mol
reaction energy: 12.1 ± 0.5 kcal/mol

reactant: C[C@@H]1N[C@]1(S)C=O
product: CC(N)C(S)=C=O
barrier: 52.0 ± 2.1 kcal/mol
reaction energy: -8.6 ± 0.5 kcal/mol

reactant: C[C@@H]1N[C@]1(S)C=O
product: CC1N=C1C=O.S
barrier: 69.1 ± 0.6 kcal/mol
reaction energy: 31.6 ± 0.5 kcal/mol

reactant: C[C@@H]1N[C@]1(S)C=O
product: CC=N.O=CC=S
barrier: 69.2 ± 0.6 kcal/mol
reaction energy: 12.8 ± 0.5 kcal/mol

reactant: C[C@@H]1N[C@]1(S)C=O
product: C=CC(N)(S)C=O
barrier: 74.5 ± 0.5 kcal/mol
reaction energy: -7.9 ± 0.5 kcal/mol

* * *

reactant: NNC1(N)OCNC1=O
product: N/N=C(\N)C(=O)NCO
barrier: 27.7 ± 0.6 kcal/mol
reaction energy: -14.6 ± 0.6 kcal/mol

reactant: NNC1(N)OCNC1=O
product: N/N=C(/N)C(=O)NCO
barrier: 43.3 ± 0.6 kcal/mol
reaction energy: -6.4 ± 0.6 kcal/mol

reactant: NNC1(N)OCNC1=O
product: NNC1(N)OCN=C1O
barrier: 52.9 ± 0.6 kcal/mol
reaction energy: 8.3 ± 0.6 kcal/mol

reactant: NNC1(N)OCNC1=O
product: N=C(NN)C(=O)NCO
barrier: 61.4 ± 0.6 kcal/mol
reaction energy: -7.4 ± 0.6 kcal/mol

reactant: NNC1(N)OCNC1=O
product: C=NC(=O)C(N)(O)NN
barrier: 79.5 ± 0.7 kcal/mol
reaction energy: 14.7 ± 0.6 kcal/mol

* * *

reactant: C=CSSC(=O)C=C
product: C=CC(=S)OCC=S
barrier: 40.3 ± 0.6 kcal/mol
reaction energy: 14.2 ± 0.6 kcal/mol

reactant: C=CSSC(=O)C=C
product: C=C=C1OC(C)SS1
barrier: 63.4 ± 0.6 kcal/mol
reaction energy: 21.2 ± 0.6 kcal/mol

reactant: C=CSSC(=O)C=C
product: C=C=C(O)SSC=C
barrier: 74.8 ± 0.6 kcal/mol
reaction energy: 31.1 ± 0.6 kcal/mol

* * *

reactant: CC(=C=C(N)O)C(C)OCN
product: C/C(=C/C(=N)O)C(C)OCN
barrier: 34.5 ± 0.8 kcal/mol
reaction energy: -28.0 ± 0.8 kcal/mol

reactant: CC(=C=C(N)O)C(C)OCN
product: CC(=C=C=O)C(C)OCN.N
barrier: 40.2 ± 0.8 kcal/mol
reaction energy: 11.3 ± 0.8 kcal/mol

reactant: CC(=C=C(N)O)C(C)OCN
product: C/C=C(C)\C=C(/N)O.NC=O
barrier: 45.5 ± 0.8 kcal/mol
reaction energy: -25.8 ± 0.8 kcal/mol

reactant: CC(=C=C(N)O)C(C)OCN
product: C=N.CC(=C=C(N)O)C(C)O
barrier: 60.2 ± 0.8 kcal/mol
reaction energy: 19.9 ± 0.8 kcal/mol

reactant: CC(=C=C(N)O)C(C)OCN
product: C=COCN.CC#CC(N)O
barrier: 66.9 ± 0.8 kcal/mol
reaction energy: 26.9 ± 0.8 kcal/mol

reactant: CC(=C=C(N)O)C(C)OCN
product: CC(=C=C=N)C(C)OCN.O
barrier: 68.2 ± 0.8 kcal/mol
reaction energy: 20.4 ± 0.8 kcal/mol

* * *

reactant: CC(C)C(O)=C=C=CN
product: CC(C)C(=O)C#CCN
barrier: 47.3 ± 0.6 kcal/mol
reaction energy: -12.7 ± 0.6 kcal/mol

reactant: CC(C)C(O)=C=C=CN
product: CC(C)C(=O)C=C=CN
barrier: 47.7 ± 0.7 kcal/mol
reaction energy: -18.3 ± 0.6 kcal/mol

reactant: CC(C)C(O)=C=C=CN
product: CC(C)C([O-])=C=CC=[NH2+]
barrier: 55.2 ± 0.8 kcal/mol
reaction energy: 8.3 ± 0.6 kcal/mol

reactant: CC(C)C(O)=C=C=CN
product: CC(C)=C(O)C#CCN
barrier: 59.2 ± 0.6 kcal/mol
reaction energy: -6.4 ± 0.6 kcal/mol

reactant: CC(C)C(O)=C=C=CN
product: C=CC.N/C=C/C#CO
barrier: 60.3 ± 0.7 kcal/mol
reaction energy: 27.5 ± 0.6 kcal/mol

reactant: CC(C)C(O)=C=C=CN
product: CC(C)=C=C=C=CN.O
barrier: 85.1 ± 0.7 kcal/mol
reaction energy: 21.4 ± 0.7 kcal/mol

reactant: CC(C)C(O)=C=C=CN
product: CCC.NC=C=C=C=O
barrier: 94.1 ± 0.7 kcal/mol
reaction energy: 20.9 ± 0.7 kcal/mol

* * *

reactant: C=CC1CN(C)P(Cl)C1
product: C=CC1[CH-]P(Cl)[NH+](C)C1
barrier: 67.9 ± 0.6 kcal/mol
reaction energy: 39.2 ± 0.6 kcal/mol

reactant: C=CC1CN(C)P(Cl)C1
product: C=CC(=C)CP(Cl)NC
barrier: 83.8 ± 0.6 kcal/mol
reaction energy: 11.2 ± 0.6 kcal/mol